Calculated reaction energies (gas phase, no zero-point energy; reactants and products apart; machine-learned potential, ±0.4 kcal/mol)

reactant: C[C:1]#[N:2].[N+](#[CH:3])[O-:4]
product: C[c:1]1[n:2][cH:3]n[o:4]1
bonds: formed C1-O4, N2-C3
reaction energy: -52.9 kcal/mol

reactant: N#C[CH3:1].[N+](#[CH:2])[O-:3]
product: N#C[CH2:1]/[CH:2]=N\[OH:3]
bonds: broken C1-H4; formed C1-C2, H4-O3
reaction energy: -30.1 kcal/mol

reactant: CC#N.[N+](#[CH:1])[O-:2]
product: CC#N.[N+](#[C-:1])[OH:2]
bonds: broken C1-H3; formed O2-H3
reaction energy: 14.7 kcal/mol

reactant: C#[N+:3][O-:4].C[C:1]#[N:2]
product: C#[N+:3]/[N:2]=[C:1](/C)[O-:4]
bonds: broken N3-O4; formed C1-O4, N2-N3
reaction energy: -17.5 kcal/mol